Calculated reaction energies (electronic energies, gas phase; relative to the pair in contact; products in contact; ±0.7 kcal/mol)

N#CC/C=C/[N+](=O)[O-].O=[N+]=O
→ N#CC/C=C/N([O-])[O+]=O.N#[O+]: energy change 33.7 kcal/mol

---

O=[N+]([O-])/C=C\CO.[CH2-]C#N
→ N#CC/C=C\CO.O=N[O-]: energy change -47.8 kcal/mol
→ C=C=N/C=C/CO.O=N[O-]: energy change -12.6 kcal/mol

---

O=[N+]([O-])/C=C\CCO.[Br-]
→ Br.C1=COCC1.O=N[O-]: energy change 30.4 kcal/mol
→ Br.C#CCCO.O=N[O-]: energy change 48.0 kcal/mol

---

N#CC/C=C/[N+](=O)[O-].[N-]=[N+]=[N-]
→ N#C/C=C\C=[N+]([O-])[O-].[N-]=[N+]=N: energy change -4.0 kcal/mol
→ [O-]N([O-])/C=C/CC1=NN=[N+]=N1: energy change -21.1 kcal/mol
→ [C-]#N.[N-]=[N+]=NC/C=C/[N+](=O)[O-]: energy change 23.2 kcal/mol

---

O=N[O-].O=[N+]([O-])/C=C/O
→ O=CC=[N+]([O-])[O-].O=NO: energy change -0.1 kcal/mol
→ O=NO/C=C\O.O=N[O-]: energy change 26.4 kcal/mol
→ C#CO.O=NO.O=N[O-]: energy change 44.0 kcal/mol
→ O=NO.[O-][N+]([O-])=C=CO: energy change 39.9 kcal/mol

---

C=C[N+](=O)[O-].O=[N+]=O
→ O=[N+]=CCO[N+](=O)[O-]: energy change 6.8 kcal/mol